Halogen transfer, calculated (gas phase, no zero-point energy; relative to the pair in contact; products in contact; closed-shell steps only; from a machine-learned potential, ±0.02 eV)

(barrier, reaction energy; eV)
CC#[O+].FCOC(F)(F)F>>C=[O+]C(F)(F)F.CC(=O)F  0.83  0.77
CC#[O+].CSCF>>C=[S+]C.CC(=O)F  0.29  -0.54
CC#[O+].OCF>>C=[OH+].CC(=O)F  0.41  0.32
C[C+](C)C.FCC1CC1>>CC(C)(C)F.[CH2+]C1CC1  0.07  -0.06
COCF.O=[N+]=O>>C=[O+]C.O=NOF  2.44  2.35
CC#[O+].FCOC(F)(F)F>>CC(=O)F.FC[O+]=C(F)F  1.03  0.84